Lowest calculated barriers found (gas phase, no zero-point energy; products apart)

**C=NC#C[SiH](N)CO**
* CN=C=C=[Si](N)CO, barrier 48 ± 1 kcal/mol, energy change 8 ± 1 kcal/mol
* N[SiH]1C=C=NCOC1, barrier 49 ± 1 kcal/mol, energy change -11 ± 1 kcal/mol
* C=NC=C=[SiH]N.C=O, barrier 52 ± 1 kcal/mol, energy change 45 ± 1 kcal/mol
* C=NC#C[Si](C)(N)O, barrier 58 ± 1 kcal/mol, energy change -54 ± 1 kcal/mol
* C=NC1=C[Si]1(N)CO, barrier 62 ± 1 kcal/mol, energy change 3 ± 1 kcal/mol
* C=N/C=C1/OC[SiH]1N, barrier 71 ± 1 kcal/mol, energy change -5 ± 1 kcal/mol
* N[SiH]=C=C=NCCO, barrier 73 ± 1 kcal/mol, energy change 9 ± 1 kcal/mol
* C=NC1=C[SiH](N)CO1, barrier 76 ± 1 kcal/mol, energy change -27 ± 1 kcal/mol

**C[C@H](OC#N)[C@H]1CP1**
* C=CC1CP1.N=C=O, barrier 34 ± 1 kcal/mol, energy change -4 ± 1 kcal/mol
* C[C@@H]1OC=NP2C[C@H]12, barrier 68 ± 2 kcal/mol, energy change -21 ± 1 kcal/mol

**CC(=O)C(=O)C1NCP1Cl**
* CC(=O)C1=CNCP(Cl)O1, barrier 29 ± 2 kcal/mol, energy change -28 ± 1 kcal/mol
* C=N.CC(=O)C(=O)/C=P/Cl, barrier 56 ± 2 kcal/mol, energy change 21 ± 1 kcal/mol

**CCC(=S)NOCO**
* CC/C(S)=N\OCO, barrier 34 ± 1 kcal/mol, energy change -1 ± 1 kcal/mol
* CCC(=N)S.O=CO, barrier 36 ± 1 kcal/mol, energy change -36 ± 1 kcal/mol
* CCC(=N)SOCO, barrier 47 ± 2 kcal/mol, energy change -20 ± 1 kcal/mol
* C/C=C(\S)NOCO, barrier 67 ± 1 kcal/mol, energy change 12 ± 1 kcal/mol
* CCC(=N)SC(O)O, barrier 69 ± 1 kcal/mol, energy change -39 ± 1 kcal/mol
* CC.OCON=C=S, barrier 86 ± 1 kcal/mol, energy change 24 ± 1 kcal/mol

**CO[C@](C)(N)[C@@](C)(Cl)CN**
* CC(=N)C(C)(Cl)CN.CO, barrier 51 ± 1 kcal/mol, energy change 13 ± 1 kcal/mol
* C=C(CN)C(C)(N)OC.Cl, barrier 54 ± 1 kcal/mol, energy change 21 ± 1 kcal/mol
* C=C(N)C(C)(Cl)CN.CO, barrier 60 ± 1 kcal/mol, energy change 17 ± 1 kcal/mol
* CC(Cl)CN.COC(C)=N, barrier 99 ± 1 kcal/mol, energy change 7 ± 1 kcal/mol
* C=N.CO[C@](C)(N)[C@@H](C)Cl, barrier 108 ± 1 kcal/mol, energy change 24 ± 1 kcal/mol

**F/C=C1\N=NC2(F)CN12**
* FC1=NN2C(=NC1)C2F, barrier 25 ± 2 kcal/mol, energy change 4 ± 1 kcal/mol
* FC1=NN=C2C(F)N2C1, barrier 26 ± 1 kcal/mol, energy change 9 ± 1 kcal/mol
* F/C=C1/N=CC(F)=NN1, barrier 49 ± 1 kcal/mol, energy change -27 ± 1 kcal/mol